Easiest reactions found, calculated (electronic energies, gas phase; reactants and products apart)

Start: CCC1CONS1

| product | barrier (kcal/mol) | reaction energy (kcal/mol) |
|---|---|---|
| CCC(C[O-])[S+]=N | 35.6 ± 2.1 | 32.3 ± 2.1 |
| CCC1COS1=N | 40.0 ± 2.1 | -2.7 ± 0.5 |
| C/C=C/CONS | 67.7 ± 0.6 | 17.5 ± 0.5 |

* * *

Start: O[C@]12CC[C@H]1CCN2

| product | barrier (kcal/mol) | reaction energy (kcal/mol) |
|---|---|---|
| NCCC1CCC1=O | 38.2 ± 0.6 | 4.1 ± 0.6 |
| CCC1CCNC1=O | 55.4 ± 0.6 | -29.9 ± 0.6 |
| C1CC2CCC2=N1.O | 62.0 ± 0.6 | 22.4 ± 0.6 |
| O=C1CCCCCN1 | 64.3 ± 0.6 | -28.0 ± 0.6 |
| C1CC2=C(CC2)N1.O | 70.3 ± 0.6 | 36.2 ± 0.6 |

* * *

Start: C=C=C(C)C1=CNCC1

| product | barrier (kcal/mol) | reaction energy (kcal/mol) |
|---|---|---|
| C#C/C(C)=C1/CCNC1 | 53.6 ± 0.6 | 6.5 ± 0.6 |
| C=C=C(C)C1(C=N)CC1 | 68.8 ± 2.1 | 17.9 ± 0.6 |
| C=C=C(C)[C@H]1[C@H]2CN[C@H]21 | 84.5 ± 0.6 | 43.0 ± 0.6 |

* * *

Start: C[SiH2]CCN(O)Br

| product | barrier (kcal/mol) | reaction energy (kcal/mol) |
|---|---|---|
| Br.C[SiH2]CCN=O | 32.9 ± 2.1 | 5.2 ± 0.5 |
| Br.C[SiH2]C/C=N/O | 37.1 ± 2.1 | -11.9 ± 0.5 |
| C[SiH]1CCN(Br)O1.[H][H] | 42.3 ± 0.5 | -9.3 ± 0.5 |
| C[SiH2]C/C=[N+](/[O-])Br.[H][H] | 60.1 ± 0.5 | 31.4 ± 0.5 |
| C[SiH2]C/C=N/Br.O | 61.1 ± 0.5 | -27.7 ± 0.5 |
| C[SiH2]C/C=N\Br.O | 62.5 ± 0.5 | -28.4 ± 0.5 |

* * *

Start: C[Si](C)(C)C(=O)C1CO1

| product | barrier (kcal/mol) | reaction energy (kcal/mol) |
|---|---|---|
| C[Si](C)(C)C1=COCO1 | 48.2 ± 0.7 | -10.7 ± 0.6 |
| C[Si](C)(C)OCC=C=O | 51.1 ± 0.6 | -38.7 ± 0.6 |
| C=CO[Si](C)(C)C.[C-]#[O+] | 53.7 ± 0.8 | -40.7 ± 0.6 |
| C[Si](C)(C)/C(O)=C1/CO1 | 68.5 ± 0.6 | 16.5 ± 0.6 |

* * *

Start: C[C@H]1C(=C=N)[C@@]1(C)Cl

| product | barrier (kcal/mol) | reaction energy (kcal/mol) |
|---|---|---|
| CC1=C(C#N)C1C.Cl | 43.4 ± 0.6 | 4.2 ± 0.6 |
| C=C(Cl)C(C)C#CN | 47.4 ± 0.6 | -2.4 ± 0.6 |
| C=CC(C)(Cl)C#CN | 48.2 ± 0.6 | -0.7 ± 0.6 |
| C[C@H]1[C@H](C#N)[C@@]1(C)Cl | 68.2 ± 0.6 | -35.5 ± 0.6 |
| C=C/C(C=N)=C(\C)Cl | 71.8 ± 0.6 | -22.1 ± 0.6 |

* * *

Start: O=[S+]/C=C(\Br)O[O-]

| product | barrier (kcal/mol) | reaction energy (kcal/mol) |
|---|---|---|
| Br[C@]12OO[C@H]1SO2 | 30.4 ± 0.5 | -5.7 ± 0.6 |

* * *

Start: B/C=C/C(C)S.CC/C(O)=C\O

| product | barrier (kcal/mol) | reaction energy (kcal/mol) |
|---|---|---|
| BC[C@H]([C@@H](C)S)[C@H](O)C(=O)CC | 16.3 ± 0.8 | -31.9 ± 0.8 |